Calculated reaction energies (electronic energies, gas phase; products apart)

reaction, reaction energy (kcal/mol)
COC(O)(C#N)Cc1ccccc1>>CO.N#CC(=O)Cc1ccccc1  13.7 ± 0.9
COC(O)(C#N)Cc1ccccc1>>C#N.COC(=O)Cc1ccccc1  -2.1 ± 0.9
COC(O)(C#N)Cc1ccccc1>>COC(=O)C#N.Cc1ccccc1  3.5 ± 0.9
C/C(CCF)=C(\N)O>>CC(=C=O)CCF.N  16.0 ± 0.6
C/C(CCF)=C(\N)O>>CC(=C=N)CCF.O  23.5 ± 0.6
C/C(CCF)=C(\N)O>>C=C(C)C(N)=O.CF  1.5 ± 0.6
C/C(CCF)=C(\N)O>>CC(CCF)C(=N)O  -12.7 ± 0.6
SC1CCO1>>OCCC=S  -10.9 ± 0.4
SC1CCO1>>C=C.O=CS  1.0 ± 0.4
SC1CCO1>>C1=COC1.S  27.2 ± 0.3
SC1CCO1>>CCOC=S  -17.1 ± 0.3